Easiest reactions found, calculated (gas phase, no zero-point energy; products apart; closed-shell steps only)

**COCC(=O)C1=COC(Cl)O1**

| product | barrier (kJ/mol) | reaction energy (kJ/mol) | kind |
|---|---|---|---|
| COCC1=C(C=O)OC(Cl)O1 | 201 ± 3 | 4 ± 3 | [1,5] shift of a group |
| C=C(O)C1=COC(Cl)O1.C=O | 257 ± 3 | 66 ± 3 | loss of formaldehyde |
| CO/C=C(/O)C1=COC(Cl)O1 | 283 ± 3 | 36 ± 3 | [1,3] hydrogen shift |


**C=C1NCC(=O)CC1C**

| product | barrier (kJ/mol) | reaction energy (kJ/mol) | kind |
|---|---|---|---|
| C=C1[C@@H](C)C[C@]2(O)CN12 | 280 ± 3 | 98 ± 3 |  |
| C=C1NCC(O)=CC1C | 297 ± 3 | 39 ± 3 | [1,3] hydrogen shift |
| C=NC(=C)C(C)CC=O | 366 ± 9 | 90 ± 3 |  |
| C=NC(=C)C(C)C.[C-]#[O+] | 383 ± 3 | 90 ± 3 | loss of carbon monoxide |
| C=C(NC)C(C)C=C=O | 388 ± 3 | 91 ± 3 |  |


**CC(=O)C1(C)NN1**

| product | barrier (kJ/mol) | reaction energy (kJ/mol) | kind |
|---|---|---|---|
| CC(=N)NC(C)=O | 200 ± 9 | -210 ± 2 |  |
| C=C(O)C1(C)NN1 | 289 ± 2 | 34 ± 2 | [1,3] hydrogen shift |
| C[C@@]1(O)N2N[C@]21C | 323 ± 2 | 113 ± 2 |  |